Isomers, calculated energies in kcal/mol (gas phase, electronic energies; best shapes found; machine-learned potential, ±0.6 kcal/mol)

| isomer | energy |
|---|---|
| COC(=S)/C(N)=C(/C)O | 0 |
| COC(=S)C(N)C(C)=O | 1 |
| COC(S)C(=N)C(C)=O | 11 |
| CO[C@@H]1S[C@@]1(N)C(C)=O | 12 |
| COC1(S)OC(C)=C1N | 36 |

| isomer | energy |
|---|---|
| CC[C@@H](C#N)[C@H](C)N | 0 |
| [C-]#[N+][C@H](CC)[C@H](C)N | 21 |
| CC[C@@]1([C@H](C)N)C=N1 | 43 |
| CC[C@]12N[C@H]1N[C@H]2C | 45 |
| [CH]/N=C(/CC)C(C)N | 53 |

| isomer | energy |
|---|---|
| N=C1C/C(=C/O)C1Cl | 0 |
| C=C1NOC(=C)C1Cl | 27 |
| C#CC(Cl)/C(C)=N\O | 38 |
| C=C1C(Cl)C(=C)N1O | 41 |
| C#CC(Cl)/C(C)=[NH+]/[O-] | 47 |
| C#CC(Cl)C(=C)NO | 52 |

| isomer | energy |
|---|---|
| CO/C=C/N=C/C=O | 0 |
| CO/C=C\N=C/C=O | 8 |
| [C-]#[N+]C(C=O)COC | 9 |
| CO[C@@H]1C=N[C@H]1C=O | 14 |
| C[OH+]C1C=N/C1=C/[O-] | 78 |

| isomer | energy |
|---|---|
| COC(=O)CC1=[O+]C(C)O[BH2-]O1 | 0 |
| [BH3-]/[O+]=C(\C)OC(=O)CC(=O)OC | 37 |
| [BH3-]/[O+]=C(\C)O/C(O)=C\C(=O)OC | 51 |

| isomer | energy |
|---|---|
| C/C(CO)=C(\C=O)CN | 0 |
| NC/C=C(\CO)CC=O | 9 |
| C=C(CO)/C(=C/O)CN | 10 |
| C=C(CO)/C(=C\O)CN | 11 |
| NCC1=C(CO)CC1O | 17 |
| [NH3+]C/[C-]=C(\CO)CC=O | 74 |

| isomer | energy |
|---|---|
| C/C=N/C(=O)CCS | 0 |
| CC/N=C(/O)CC=S | 11 |
| C/C=N/C1(O)CCS1 | 13 |
| C=CNC1(O)CCS1 | 19 |

| isomer | energy |
|---|---|
| OC(O)C1(F)CCC(S)=NO1 | 0 |
| OC(O)C1(F)CCC(=S)NO1 | 1 |
| CCC(F)(ON=C=S)C(O)O | 19 |
| O=NC(S)CCC(F)=C(O)O | 37 |

| isomer | energy |
|---|---|
| C=CC(=C)C(C)=S | 0 |
| C=C=C(C)C(C)=S | 7 |
| CC#CCC(C)=S | 12 |
| C=C=CCC(C)=S | 14 |
| C=C(S)CC#CC | 15 |
| C=C=C1CC1(C)S | 33 |
| CC1(S)CC#CC1 | 63 |

| isomer | energy |
|---|---|
| C=Cn1cccc1Cl | 0 |
| C=CC1=NC=CC1Cl | 9 |
| C=CC1C=CN=C1Cl | 11 |
| C=CC1(Cl)C=CC=N1 | 13 |
| Cl[C@@]12[C@H]3C=CN1[C@@H]2C3 | 42 |
| C=CC1(Cl)C=C[C]N1 | 47 |